Dissociation, calculated (gas phase, no zero-point energy; products in contact; closed-shell steps only)

(reaction energy, barrier; kJ/mol)
C/C=C1\NCCC1(N)Br | C/C=C1\NCCC1=[NH2+].[Br-] | 22 ± 3 | 66 ± 3
CPCC[C@@H](NN)[C@H](N)Br | CPCCC(C=[NH2+])NN.[Br-] | 57 ± 3 | 126 ± 3
C=C/C(NC)=C(\O)OCS | C=C/C(NC)=C(/[O-])O.C=[SH+] | 106 ± 9 | 146 ± 9
B/C=N/C(C)(C)SN | BC=[N+]=C(C)C.N[S-] | 130 ± 9 | 156 ± 9
CC(C)/C(O)=C/SC(Br)SO | CC(C)/C(O)=C/[S-].O/[S+]=C\Br | 244 ± 9 | 244 ± 15